Loss of water, calculated barrier and reaction energy (gas phase, electronic energies; products apart; closed-shell steps only)

(barrier, reaction energy; kJ/mol)
CC(CS)C(C)(O)O>>CC(=O)C(C)CS.O  188 ± 2  27 ± 2
C[C@@H](C(=O)O)[C@@](C)(N)O>>CC(=O)C(C)C(N)=O.O  228 ± 3  27 ± 3
CC(N)C(=N)CNO>>CC(N)C(=N)C=N.O  235 ± 2  -115 ± 2
CNC(O)[SiH3]>>CNC=[SiH2].O  238 ± 2  104 ± 2
CCC(F)N(C)O>>CC/C(F)=N/C.O  266 ± 2  -119 ± 2
CC[Si@@H](C)O[C@](C)(O)C=C=O>>CC[SiH](C)OC(C)=C=C=O.O  273 ± 3  111 ± 3
CC#C[C@@H](O)[C@@H](C)P(C)Cl>>CC#C/C=C(\C)P(C)Cl.O  274 ± 3  22 ± 3
CC1=C(CO)[C@@H](C)[C@@H](C)CC1>>C=C1CC[C@H](C)[C@H](C)C1=C.O  281 ± 2  45 ± 2
CC(CS)C(C)(O)O>>C=C(O)C(C)CS.O  284 ± 2  75 ± 2
OC1CCC=C1F>>FC1=CCC=C1.O  286 ± 2  37 ± 2
C[C@H]1[C@@H](CCl)N2CN(O)[C@H]1N2>>C[C@@]12[C@@H]3NN(CN31)[C@@H]2CCl.O  289 ± 9  -61 ± 3
CC/C(F)=C/C(C)(O)CC>>C/C=C(C)/C=C(\F)CC.O  291 ± 3  45 ± 3
C[C@@H]1C[C@H](N)[C@](C)(CCO)C1>>C=C[C@]1(C)C[C@H](C)C[C@@H]1N.O  296 ± 3  48 ± 3
CC(C)(C)C(=C=CN)CO>>C=C(C#CN)C(C)(C)C.O  304 ± 4  48 ± 3
OC[C@@H]1CNO[C@H]1O>>C=C1CNOC1O.O  305 ± 2  58 ± 2